Loss of methylamine: 6 computed examples (gas phase, electronic energies; products apart; closed-shell steps only)

(barrier, reaction energy; kcal/mol)
C=NC(CC)NC(=O)CN → C=NC(CC)N=C=O.CN: 90.5 ± 0.7, 20.9 ± 0.7
CN[C@H](N)[C@H](C)SC → CN.CSC(C)C=N: 53.1 ± 0.6, 18.3 ± 0.6
CNC1(C)N=C(F)CO1 → CN.Cc1nc(F)co1: 48.3 ± 0.7, 10.6 ± 0.6
NCN1CC1 → C1=NC1.CN: 79.0 ± 2.0, 30.7 ± 0.4
C=CCCC(N)CN → C=CCCC=N.CN: 104.4 ± 0.6, 20.3 ± 0.6
C=C=N[C@](C)(S)[C@](C)(O)NC → C=C=NC(C)(S)C(C)=O.CN: 33.8 ± 0.8, 11.8 ± 0.8